Lowest calculated barriers found (electronic energies, gas phase; products apart; machine-learned potential, ±0.7 kcal/mol)

**CC[C@@H]1O[C@@H](P(C)CS)S1**

| product | reaction energy (kcal/mol) | barrier (kcal/mol) |
|---|---|---|
| CCC=O.CP(C=S)CS | 7 | 34 |
| CCC=S.CP(C=O)CS | 11 | 37 |